Isomers by computed energy, kJ/mol (electronic energies, gas phase; best shapes found)

NOC(Cl)/C=C/C=O  0
NO/C=C/C(Cl)=C\O  37 ± 2
NOC(Cl)C=C=CO  102 ± 2
O[C@@H]1[C-]=C[C@H](Cl)O[NH2+]1  242 ± 2

CC(=O)CC(F)Cl  0
CC(=O)C(F)CCl  12 ± 2
CC(=O)C(Cl)CF  16 ± 2
C/C(O)=C\C(F)Cl  44 ± 2
C=C(O)CC(F)Cl  48 ± 2

N[C@@H]1CCC[C@@H]1N  0
CCCC(N)C=N  43 ± 2
N=CCCCCN  55 ± 2

C/N=C/C(CN)SS  0
CN/C=C(/CN)SS  3 ± 2
C/[NH+]=C/C(CN)S[S-]  27 ± 2

CC(C)(Cl)C(=O)SCCN  0
CO/C(C)=C(/Cl)SCCN  139 ± 3
CO/C(SCCN)=C(\C)Cl  140 ± 3

CCOc1snnc1F  0
CCOC1=NC1(F)N=S  179 ± 9
CCOC1=C(F)N1N=S  428 ± 3

O=C1NCON1  0
OC1=NOCN1  48 ± 2
NCON=C=O  82 ± 2
[NH2+]=CO/N=C/[O-]  118 ± 2

C=C(C)/C(=C\CCC)[SiH2]C  0
C=C/C([SiH2]C)=C(/C)CCC  9 ± 3
CCC/C(C)=C1\[C@@H](C)[Si@@H]1C  60 ± 3

C/C(Br)=C(/Cl)C(N)=O  0
C/C(N)=C(/Cl)C(=O)Br  3 ± 2
C[C@@]1(Br)NC(=O)[C@@H]1Cl  28 ± 2
CC(=O)/C(Cl)=C(/N)Br  50 ± 2
CC(N)(Br)C(Cl)=C=O  94 ± 2
NC(CBr)C(Cl)=C=O  117 ± 2
C[C@@]1(N)C(=O)[C@@]1(Cl)Br  206 ± 2

O=C1CC=CNS1  0
N=C[C@@]12C[C@]1(O)S2  188 ± 2
OC1=C(/C=[NH+]\[S-])C1  219 ± 2
OC12CC1=CNS2  243 ± 2